Ring opening: 10 computed examples (gas phase, electronic energies; closed-shell steps only)

(reaction energy; kcal/mol)
- OCN1NO1 → N=[N+]([O-])CO: -48.7 ± 0.3
- CO[C@](O)(F)[C@H]1CC=C1C → C=C/C(C)=C/C(O)(F)OC: -5.6 ± 0.7
- C1=CC2OC=C(C1)S2 → [S-]C1=C[O+]=CC=CC1: -5.2 ± 2.1
- CC1=C/C(=C\S)N1C → C/N=C(\C)C=C=CS: -3.7 ± 0.6
- NCSN1CC1C=S → C=[N+](/C=C/[S-])SCN: 9.0 ± 0.6
- CC1ON(C)SCS1 → C/N=[S+]/CSC(C)[O-]: 38.5 ± 2.1
- ClC1=NC2=N[C@H]2[C@@H]1Cl → ClC1=N[C]N=CC1Cl: -2.0 ± 0.6
- O=C=C(Br)C1=NOO1 → O=C=C(Br)C(=O)N=O: -51.2 ± 2.1
- C=C(Br)CCC1C=NO1 → C=C(Br)CC/C=C/N=O: 1.5 ± 0.6
- CC1NC(Cl)=C(N)BS1 → C/C=[NH+]/C(Cl)=C(/N)B[S-]: 17.3 ± 0.6